Calculated reactions, lowest barriers found (electronic energies, gas phase; reactants and products apart; closed-shell steps only; from a machine-learned potential, ±3 kJ/mol)

reaction, barrier, reaction energy (kJ/mol)
C[C@@H]1C[C@]1(C)CBr>>C=C(C)C(C)CBr,244,-21
CC/C(=C(\C)[SiH3])C(N)O>>CCC1=C(C)[SiH2]OC1N.[H][H],146,-71
CC/C(=C(\C)[SiH3])C(N)O>>CC/C(C=O)=C(\C)[SiH3].N,150,26
CC/C(=C(\C)[SiH3])C(N)O>>C/C=C(\CC)C(N)O[SiH3],185,-91
CC/C(=C(\C)[SiH3])C(N)O>>CC/C(C=N)=C(\C)[SiH3].O,219,40
C=C(C)/C(F)=N/C=O>>C=C1CC1(F)/N=C\O,271,149
CN[C@@H](N)[C@]1(C)COCO1>>C/N=C/C1(C)COCO1.N,246,54
CN[C@@H](N)[C@]1(C)COCO1>>CC1COCO1.CNC=N,335,55
C=C(F)C=O.C=NC#CPC>>CPC1=C=NCCC1(F)C=O,57,-99
C=C(F)C=O.C=NC#CPC>>CPC1=C=NCC(F)(C=O)C1,94,-99
C=C(F)C=O.C=NC#CPC>>C=NC(=C=PC)CC(F)C=O,116,-113
NCC(Br)/C(O)=C/CO>>C=CC(=O)C(Br)CN.O,131,15
NCC(Br)/C(O)=C/CO>>C=N.OCC/C(O)=C/Br,221,104
NCC(Br)/C(O)=C/CO>>C=C/C(O)=C(/Br)CN.O,330,44
NCC(Br)/C(O)=C/CO>>NCC(Br)=C=CCO.O,360,135